Lowest calculated barriers found (gas phase, no zero-point energy; products apart; closed-shell steps only)

Start: N=C=C=C1CCCC([SiH3])O1
1. N=C=CC(=O)CCCC=[SiH2]; reaction energy +4 ± 3 kJ/mol   activation energy 215 ± 3 kJ/mol
2. N=C=C[C@]12CCC[C@H](O1)[SiH2]2; reaction energy -47 ± 3 kJ/mol   activation energy 227 ± 9 kJ/mol
3. N=C=CC(=O)CC/C=C/[SiH3]; reaction energy -82 ± 3 kJ/mol   activation energy 227 ± 3 kJ/mol
4. N=C=C=C1CCCC[SiH2]O1; reaction energy -175 ± 3 kJ/mol   activation energy 228 ± 3 kJ/mol
5. N=CC1=C2CCCC(O2)[SiH2]1; reaction energy -90 ± 3 kJ/mol   activation energy 229 ± 3 kJ/mol
6. NC#CC1=CCCC([SiH3])O1; reaction energy -8 ± 3 kJ/mol   activation energy 254 ± 3 kJ/mol
7. N=C=C=C(O)CC/C=C/[SiH3]; reaction energy +11 ± 3 kJ/mol   activation energy 290 ± 3 kJ/mol
8. N=C=C=C(O)CCCC=[SiH2]; reaction energy +94 ± 3 kJ/mol   activation energy 292 ± 3 kJ/mol
9. N=C=CC1=[O+]C([SiH2-])CCC1; reaction energy +149 ± 9 kJ/mol   activation energy 295 ± 3 kJ/mol
Start: C=C1C(F)=NSC1C=N
1. C#N.Cc1csnc1F; reaction energy -47 ± 3 kJ/mol   activation energy 143 ± 3 kJ/mol
2. C#C/C(F)=N\S/C=C/N; reaction energy +155 ± 3 kJ/mol   activation energy 304 ± 3 kJ/mol
3. C[C@]12N=C[C@H]1SN=C2F; reaction energy +41 ± 3 kJ/mol   activation energy 389 ± 3 kJ/mol
Start: O=C(Cl)[C@H]1O[C@H]1[SiH3]
1. O=C(Cl)/C=C/O[SiH3]; reaction energy -185 ± 2 kJ/mol   activation energy 198 ± 9 kJ/mol
2. O=C(Cl)/C=C\O[SiH3]; reaction energy -173 ± 2 kJ/mol   activation energy 237 ± 9 kJ/mol
3. O=C(Cl)C(=O)C[SiH3]; reaction energy -115 ± 2 kJ/mol   activation energy 250 ± 9 kJ/mol
Start: C#CC(=N)C(=C)O
1. C#CC(=N)C(C)=O; reaction energy -15 ± 2 kJ/mol   activation energy 285 ± 2 kJ/mol
2. C=C1OC(=C)C1=N; reaction energy +7 ± 2 kJ/mol   activation energy 340 ± 2 kJ/mol
3. C=C1C=C(O)C1=N; reaction energy -25 ± 2 kJ/mol   activation energy 367 ± 9 kJ/mol